Calculated reactions, lowest barriers found (electronic energies, gas phase; reactants and products apart; from a machine-learned potential)

From Br.[N-]=[N+]=NCc1ccco1
* BrNCc1ccco1.N#N, barrier 1.18 ± 0.03 eV, energy change -1.99 ± 0.03 eV
* [NH-]/[N+](Br)=N/Cc1ccco1, barrier 1.39 ± 0.03 eV, energy change +1.16 ± 0.04 eV
From Br.CN=[N+]=[N-]
* CN[N+](=[N-])Br, barrier 0.68 ± 0.02 eV, energy change +0.47 ± 0.02 eV
* CNBr.N#N, barrier 1.18 ± 0.02 eV, energy change -1.95 ± 0.02 eV
* C/N=[N+](/[NH-])Br, barrier 1.32 ± 0.02 eV, energy change +1.10 ± 0.02 eV
From Cl.[N-]=[N+]=NCC(F)(F)F
* FC(F)(F)CNCl.N#N, barrier 1.58 ± 0.03 eV, energy change -1.67 ± 0.03 eV
* [NH-]/[N+](Cl)=N/CC(F)(F)F, barrier 1.78 ± 0.03 eV, energy change +1.54 ± 0.03 eV
From Cl.[N-]=[N+]=NCc1ccc(C(F)(F)F)cc1
* FC(F)(F)c1ccc(CNCl)cc1.N#N, barrier 1.49 ± 0.05 eV, energy change -1.70 ± 0.05 eV